[1,3] hydrogen shift, calculated barrier (electronic energies, gas phase; closed-shell steps only; machine-learned potential)

barrier in kcal/mol
COC[O+](C)CC=O → COC[O+](C)/C=C/O: 68 ± 1
O/C=C1/CCCOC1 → O=CC1CCCOC1: 65 ± 1
CC#C/C(=C\Cl)OCC1=CN1 → CC#C/C(=C\Cl)OCC1=NC1: 80 ± 2
C=C(C)C(NN)OC → C=C(C)[C-](N[NH3+])OC: 68 ± 1
N=C(O)C1C=CC1 → NC(=O)C1C=CC1: 35 ± 1
NC1=N[C@@]2(N)C[C@H]2[C@@H]1F → N=C1N[C@@]2(N)C[C@H]2[C@@H]1F: 55 ± 1